Easiest reactions found, calculated (gas phase, electronic energies; products apart; closed-shell steps only)

C=C(O)/N=C/C1(C)[BH2-][SH+]1

| product | barrier (eV) | reaction energy (eV) | kind |
|---|---|---|---|
| C=C(O)/[NH+]=C/C1(C)[BH2-]S1 | 0.25 ± 0.03 | -0.39 ± 0.03 | [1,4] hydrogen shift |
| C=C(O)/N=C/C1(C)BS1.[H][H] | 1.35 ± 0.03 | 0.66 ± 0.03 | loss of hydrogen |
| CC1(C2CC(O)=N2)[BH2-][SH+]1 | 1.39 ± 0.03 | -0.07 ± 0.03 | ring closure (ring of 4) |
| CC1=CN=C(O)C[SH+][BH2-]1 | 1.89 ± 0.09 | -0.38 ± 0.03 | [1,5] shift of a group |
| CC(=O)/N=C/C1(C)[BH2-][SH+]1 | 2.33 ± 0.03 | -0.75 ± 0.03 | [1,3] hydrogen shift |

---

C=CC(C=O)(CC)CF

| product | barrier (eV) | reaction energy (eV) | kind |
|---|---|---|---|
| C/C=C(\C=O)CF.C=C | 2.39 ± 0.03 | 0.93 ± 0.03 | loss of ethylene |
| C=C.C=C/C(=C\O)CF | 2.47 ± 0.03 | 1.27 ± 0.03 | loss of ethylene |

---

S=C1CCSC1Br

| product | barrier (eV) | reaction energy (eV) | kind |
|---|---|---|---|
| BrSC1=CSCC1 | 1.46 ± 0.09 | -0.08 ± 0.02 | [1,3] shift of a group |
| SC1=C(Br)SCC1 | 2.89 ± 0.02 | 0.06 ± 0.02 | [1,3] hydrogen shift |
| S=CC(=S)CCBr | 3.07 ± 0.02 | 0.67 ± 0.02 |  |

---

CCC1(N)OC(O)=C1C

| product | barrier (eV) | reaction energy (eV) | kind |
|---|---|---|---|
| CC/C(N)=C(/C)C(=O)O | 0.20 ± 0.03 | -1.65 ± 0.03 | ring opening |